CCCOC(=O)OC with 10 partners: lowest computed barriers found (electronic energies, gas phase; reactants and products apart)

| partner | products | barrier (kcal/mol) | reaction energy (kcal/mol) |
|---|---|---|---|
| hydrogen bromide | CCCOC(O)(Br)OC | 16 ± 1 | 12 ± 1 |
| vinyl alcohol | CCCOC(O)(CC=O)OC | 29 ± 1 | -2 ± 1 |
| hydrazoic acid | CCCOC(O)(N=[N+]=[N-])OC | 31 ± 1 | 8 ± 1 |
| dimethylamine | CCCO.COC(=O)N(C)C | 35 ± 1 | -4 ± 1 |
| boron trifluoride | CCCOC(=O)F.COB(F)F | 37 ± 1 | 21 ± 1 |
| silane | CCCOC(OC)O[SiH3] | 39 ± 1 | -19 ± 1 |
| water | CCCOC(O)(O)OC | 45 ± 1 | 7 ± 1 |
| hydrogen cyanide | CCCOC(O)(C#N)OC | 46 ± 1 | 9 ± 1 |
| methanol | CCCO.COC(=O)OC | 48 ± 1 | 0 ± 1 |
| cyclopentadiene | CC[C@@H](OC(=O)OC)[C@@H]1C=CCC1 | 55 ± 2 | -22 ± 1 |